Computed reactions, easiest found (gas phase, electronic energies; ±2 kJ/mol)

# N[C@]12CN[C@H](CS1)O2
→ NC(=O)C/N=C/CS: barrier 134 kJ/mol; reaction energy -29 kJ/mol
→ N=C1CNC(CS)O1: barrier 192 kJ/mol; reaction energy 5 kJ/mol
→ N=C1CNC(O)CS1: barrier 257 kJ/mol; reaction energy 4 kJ/mol
→ N[C@H]1O[C@H]2CS[C@@H]1N2: barrier 328 kJ/mol; reaction energy -5 kJ/mol